Calculated relative energies of isomers, kJ/mol (gas phase, electronic energies; best shapes found; machine-learned potential, ±2 kJ/mol)

isomer,energy
O=CC/C=C/CCl,0
O/C=C/C=C/CCl,12
O[C@H]1C[C@H]1/C=C\Cl,69

isomer,energy
C=C1OCOC1(C)N,0
C#CC(C)(N)OCO,115
CC1(OCO)[C-]=C[NH2+]1,313